Calculated relative energies of isomers, eV (electronic energies, gas phase; best shapes found)

CCC(C)(C)NPC  0.00
CPNC(C)C(C)C  0.08 ± 0.02
CCC(C)CNPC  0.11 ± 0.02

C[C@H]1N=C(Cl)[C@@H](N(C)O)S1  0.00
C/C=N/C(Cl)C(=S)N(C)O  0.21 ± 0.03
C=CNC(Cl)C(=S)N(C)O  0.33 ± 0.03

C=C1[C@@H](C)SC[C@@H](C)[C@@H]1F  0.00
CC1=CC[C@H]([C@@H](C)S)[C@H]1F  0.03 ± 0.03
C=C1CC[C@H]([C@@H](C)S)[C@H]1F  0.24 ± 0.03
C=C1CC[C@@H]([C@@H](C)S)[C@H]1F  0.30 ± 0.03
C=C(C)[C@H](F)[C@@]1(C)S[C@@H]1C  0.57 ± 0.03
C=C(C)[C@H](F)C(=C)[C@@H](C)S  0.83 ± 0.03

O=CC/N=C\C=N\O  0.00
O/N=C1/CN2CC2O1  0.33 ± 0.02
ONC1=CN2CC2O1  1.10 ± 0.02
C=C(NO)OC1C=N1  1.70 ± 0.02
O=C(CN1C=C1)NO  2.10 ± 0.02
[O-]/N=C(\O)C[N+]1=CC1  3.01 ± 0.02

C=C/C(=N\S)SCC  0.00
CC=C=NSSCC  0.11 ± 0.09
C/C=C(\N=S)SCC  0.74 ± 0.09
C/C=C1\N=[SH]C(C)S1  0.82 ± 0.09

CC1=C(/C(C)=N\O)CC1  0.00
CC1=CC/C1=C\CNO  0.87 ± 0.03
C=C1CC/C1=C\CNO  0.89 ± 0.03
C=C(C)C(=C)C1CN1O  0.90 ± 0.03
CC1CC/C1=C\CN=O  0.97 ± 0.03
CC1CC/C1=C/CN=O  0.99 ± 0.03
CC1=C(C2CN2O)CC1  1.21 ± 0.03

NC1CP=C=CN1  0.00
N=CCPC1=NC1  0.01 ± 0.02
NC1C[PH]#CC=N1  1.04 ± 0.02
NC1CPC2=CN21  1.26 ± 0.02

C/C=C(/F)NN/C=N/O  0.00
C[C@@H]1[C@H](F)[N-][NH+]=CN1O  0.25 ± 0.03
C[C@H]1N(O)[C@H]2NN[C@@]12F  0.95 ± 0.03
C[C@@H]([N-]O)[C@@]1(F)C=[NH+]N1  2.75 ± 0.09

C=NSC([SiH3])=C=CCC=N  0.00
C#CC([SiH3])(NC=C)SN=C  0.76 ± 0.03
C=CN1C(=C)C1([SiH3])SN=C  0.78 ± 0.03
C=NSC1([SiH3])C=C1CC=N  0.83 ± 0.03
C=CNC([SiH3])=C=CCN=S  0.99 ± 0.09

O=C(Cl)/C(CO)=C1/CS1  0.00
CC(=S)C1(C(=O)Cl)CO1  0.43 ± 0.03
CC(=S)C1=C(Cl)OCO1  0.46 ± 0.03
C=C(S)C1(C(=O)Cl)CO1  0.58 ± 0.03